Calculated reactions and barriers (gas phase, no zero-point energy; reactants and products apart; closed-shell steps only)

C=C=C=CN=[CH2:2].ClC1=C=N[CH:1]=C1 → C=C=C=C[N-][CH2:2][CH:1]1C=C(Cl)C#[N+]1 (addition): formed C1-C2; ΔE = -154 ± 9 kJ/mol; barrier 3 ± 9 kJ/mol

CC(=C/[SH:2])/C(C)=[CH:1]/O → C/C(C=[S:2])=C(\C)[CH2:1]O ([1,5] hydrogen shift): broken S2-H3; formed C1-H3; ΔE = 7 ± 2 kJ/mol; barrier 107 ± 2 kJ/mol

C1=C([OH:3])POC1.CC1P[C:2](=O)[O:1]1 → CC(P[C:2](=O)[O:3]C1=CCOP1)[OH:1] (two become one): broken O1-C2, O3-H4; formed O1-H4, C2-O3; ΔE = -51 ± 4 kJ/mol; barrier 148 ± 4 kJ/mol

CC1P[C:2](=O)[O:1]1.OC1=CCO[PH:3]1 → CC(P[CH:2]=O)[O:1][P:3]1OCC=C1O (two become one): broken O1-C2, P3-H4; formed O1-P3, C2-H4; ΔE = -98 ± 4 kJ/mol; barrier 220 ± 4 kJ/mol

C1=C([OH:3])POC1.CC1O[C:1](=O)[PH:2]1 → CC(O[CH:1]=O)[PH:2][O:3]C1=CCOP1 (two become one): broken C1-P2, O3-H4; formed C1-H4, P2-O3; ΔE = -85 ± 4 kJ/mol; barrier 238 ± 4 kJ/mol

CC(CBr)C[CH2:1][C:2](C)(C)[Cl:3] → CC(CBr)C[CH:1]=[C:2](C)C.[ClH:3] (loss of hydrogen chloride): broken C1-H4, C2-Cl3; formed Cl3-H4; ΔE = 81 ± 3 kJ/mol; barrier 205 ± 3 kJ/mol

CC(CBr)CC[C:1](C)([CH3:2])[Cl:3] → CC(CBr)CC[C:1](C)=[CH2:2].[ClH:3] (loss of hydrogen chloride): broken C1-Cl3, C2-H4; formed Cl3-H4; ΔE = 90 ± 3 kJ/mol; barrier 210 ± 3 kJ/mol

CC(C)(Cl)CC[CH:1](C)[CH2:2][Br:3] → CC(C)(Cl)CC[C:1](C)=[CH2:2].[BrH:3] (loss of hydrogen bromide): broken C1-H4, C2-Br3; formed Br3-H4; ΔE = 82 ± 3 kJ/mol; barrier 236 ± 3 kJ/mol

CN(C)N[SH:3].N#CS[CH2:1][CH:2]=S → CN(C)N[S:3][CH:2]=S.N#CS[CH3:1] (exchange): broken C1-C2, S3-H4; formed C1-H4, C2-S3; ΔE = -44 ± 3 kJ/mol; barrier 274 ± 3 kJ/mol

C[C:1]1=C([OH:2])NCC[SiH2]1 → C[CH:1]1[SiH2]CCNC1=[O:2] ([1,3] hydrogen shift): broken O2-H3; formed C1-H3; ΔE = -72 ± 2 kJ/mol; barrier 200 ± 2 kJ/mol

CC1=[C:1]([OH:2])[NH:3]CC[SiH2]1 → CC1=[C:1]=[N:3]CC[SiH2]1.[OH2:2] (loss of water): broken C1-O2, N3-H4; formed O2-H4; ΔE = 168 ± 2 kJ/mol; barrier 266 ± 2 kJ/mol

CC1=C(O)[NH:1][CH2:2][CH2:3][SiH2]1 → C/C([SiH2][CH:3]=[CH2:2])=C(\O)[NH2:1] (rearrangement): broken N1-C2, C3-H4; formed N1-H4; ΔE = 65 ± 2 kJ/mol; barrier 297 ± 2 kJ/mol

C[C:1]1=C(O)[NH:2][CH2:3][CH2:4][SiH2]1 → C[CH:1]([SiH2][CH:4]=[CH2:3])C(O)=[NH:2] (rearrangement): broken N2-C3, C4-H5; formed C1-H5; ΔE = 33 ± 2 kJ/mol; barrier 309 ± 2 kJ/mol

C[C:1]1=C(O)[NH:2]CC[SiH2]1 → C[CH:1]1[SiH2]CC[N:2]=C1O (rearrangement): broken N2-H3; formed C1-H3; ΔE = -22 ± 2 kJ/mol; barrier 343 ± 2 kJ/mol

CC(C)(CC=N)[CH:3](C#[N:4])[S:2][CH3:1] → CC(C)(CC=N)[CH:3]=C=[NH:4].[CH2:1]=[S:2] (fragmentation): broken C1-H5, S2-C3; formed N4-H5; ΔE = 217 ± 3 kJ/mol; barrier 242 ± 3 kJ/mol

CS[CH:1](C#[N:2])[C:3](C)(CC=N)[CH3:4] → CS[CH:1]=C=[NH:2].C[C:3](CC=N)=[CH2:4] (fragmentation): broken C1-C3, C4-H5; formed N2-H5; ΔE = 207 ± 3 kJ/mol; barrier 301 ± 3 kJ/mol

CSC(C#[N:1])C(C)(C)CC=[NH:2] → CSC1[C][NH:1][N:2]=CCC1(C)C (rearrangement): broken N2-H3; formed N1-N2, N1-H3; ΔE = 244 ± 3 kJ/mol; barrier 378 ± 9 kJ/mol

CS[CH:1](C#N)[C:2](C)(C)[CH2:3]C=N → CS[CH2:1]C#N.C[C:2](C)=[CH:3]C=N (fragmentation): broken C1-C2, C3-H4; formed C1-H4; ΔE = 84 ± 3 kJ/mol; barrier 388 ± 3 kJ/mol

CSC(C#N)C(C)(C)[CH2:1][CH:2]=[NH:3] → CSC(C#N)C(C)(C)[CH3:1].[CH:2]#[N:3] (loss of hydrogen cyanide): broken C1-C2, N3-H4; formed C1-H4; ΔE = 31 ± 3 kJ/mol; barrier 430 ± 3 kJ/mol

CC1(C)[CH:2]([NH:1]C)[NH:3]1 → CC(C)(/[CH:2]=[N:1]/C)[NH2:3] (rearrangement): broken N1-H4, C2-N3; formed N3-H4; ΔE = -67 ± 2 kJ/mol; barrier 186 ± 2 kJ/mol

CC1(C)[CH:2]([NH:1]C)[NH:3]1 → CC1(C)[CH:2]=[N:3]1.C[NH2:1] (loss of methylamine): broken N1-C2, N3-H4; formed N1-H4; ΔE = 123 ± 2 kJ/mol; barrier 241 ± 2 kJ/mol

CNC1[NH:1][C:2]1(C)[CH3:3] → CNC([NH2:1])[C:2](C)=[CH2:3] (rearrangement): broken N1-C2, C3-H4; formed N1-H4; ΔE = -33 ± 2 kJ/mol; barrier 275 ± 2 kJ/mol